Calculated reaction path (electronic energies, gas phase; from a machine-learned potential, ±0.6 kcal/mol)

C=CC/N=C(/CC)PC → CCC1=NCCCP1C

Start (Å)
C 0.568 -1.836 -2.519
C -0.510 -2.252 -1.858
C -0.811 -1.993 -0.409
N 0.230 -1.279 0.300
C 0.348 -0.014 0.180
C 1.453 0.648 0.980
C 1.071 0.799 2.450
P -0.550 1.124 -0.962
C -1.158 2.405 0.222
H 1.343 -1.257 -2.039
H 0.696 -2.074 -3.565
H -1.259 -2.839 -2.378
H -1.773 -1.470 -0.340
H -0.947 -2.955 0.087
H 1.697 1.622 0.551
H 2.339 0.020 0.895
H 1.891 1.237 3.016
H 0.198 1.440 2.570
H 0.838 -0.175 2.875
H -1.755 0.407 -1.106
H -1.698 1.991 1.069
H -1.816 3.076 -0.328
H -0.316 2.994 0.585

Saddle point (Å), 48 kcal/mol above the start
C 0.385 -1.426 -2.406
C -0.813 -1.767 -1.706
C -0.675 -2.209 -0.262
N 0.221 -1.363 0.512
C 0.319 -0.113 0.261
C 1.327 0.632 1.119
C 0.792 0.908 2.522
P -0.560 0.867 -1.070
C -0.836 2.436 -0.121
H 1.328 -1.313 -1.895
H 0.370 -1.284 -3.477
H -1.531 -2.345 -2.286
H -1.656 -2.205 0.222
H -0.292 -3.228 -0.202
H 1.637 1.560 0.638
H 2.206 -0.006 1.190
H 1.553 1.388 3.136
H -0.080 1.558 2.499
H 0.507 -0.030 2.994
H -1.403 -0.730 -1.572
H -1.442 2.261 0.769
H -1.373 3.119 -0.775
H 0.094 2.915 0.184

Product (Å), -26 kcal/mol from the start
C -0.415 -0.250 -2.010
C -0.580 -1.769 -1.832
C -0.840 -2.183 -0.379
N 0.137 -1.642 0.557
C 0.215 -0.365 0.615
C 1.131 0.264 1.627
C 0.343 0.907 2.768
P -0.864 0.665 -0.458
C 0.148 2.183 -0.677
H 0.619 -0.003 -2.251
H -1.038 0.124 -2.823
H 0.319 -2.274 -2.181
H -1.840 -1.843 -0.089
H -0.826 -3.268 -0.300
H 1.760 1.016 1.148
H 1.779 -0.523 2.011
H 1.015 1.376 3.485
H -0.342 1.671 2.400
H -0.246 0.154 3.290
H -1.410 -2.134 -2.438
H 0.127 2.784 0.231
H -0.298 2.774 -1.477
H 1.182 1.960 -0.939

Bond lengths, start to saddle to product (Å; atoms in order): P8–H20 1.41, 1.87, 3.47; C1–P8 3.53, 2.82, 1.86; C2–H20 3.03, 1.20, 1.09